Calculated reactions, lowest barriers found (electronic energies, gas phase; reactants and products apart; closed-shell steps only; machine-learned potential)

**C=CC(C=C)C(C)CN**
- C=C[C@H]1[C@@H](C)CN[C@@H]1C: barrier 225 ± 3 kJ/mol   reaction energy -59 ± 3 kJ/mol
- C=C/C=C/C.C=CCN: barrier 247 ± 3 kJ/mol   reaction energy +77 ± 3 kJ/mol
- C=C/C(=C/C)C(C)CN: barrier 348 ± 3 kJ/mol   reaction energy -16 ± 3 kJ/mol  ([1,3] hydrogen shift)
- C=C[C@@H]1[C@@H](C)CN[C@H]1C: barrier 360 ± 3 kJ/mol   reaction energy -66 ± 3 kJ/mol
- C=CC(C=C)CC.C=N: barrier 437 ± 3 kJ/mol   reaction energy +92 ± 3 kJ/mol
- C=C[C@H]1CCNC[C@H]1C: barrier 450 ± 3 kJ/mol   reaction energy -67 ± 3 kJ/mol


**CCN=C=C(P)CBr**
- C=C(P)/C(Br)=N/CC: barrier 82 ± 3 kJ/mol   reaction energy -44 ± 2 kJ/mol  ([1,3] shift of a group)
- C=C.N#CC(P)CBr: barrier 173 ± 2 kJ/mol   reaction energy +9 ± 2 kJ/mol  (loss of ethylene)
- CC/N=C/C(=P)CBr: barrier 205 ± 2 kJ/mol   reaction energy -36 ± 2 kJ/mol  ([1,3] hydrogen shift)


**O=C(F)C1N=C=CN1**
- F.O=C=C1N=C=CN1: barrier 254 ± 2 kJ/mol   reaction energy +61 ± 9 kJ/mol  (loss of hydrogen fluoride)


**C=C=NC=C=O.ONC(O)CF**
- C=CNC=C=O.O=C(CF)NO: barrier 140 ± 4 kJ/mol   reaction energy -81 ± 4 kJ/mol
- C=C=[NH+]/C=C(/[O-])[C@H](F)[C@H](O)NO: barrier 207 ± 4 kJ/mol   reaction energy -6 ± 4 kJ/mol  (addition)
- C=C=N[C@H](C=O)[C@H](F)[C@@H](O)NO: barrier 244 ± 9 kJ/mol   reaction energy -110 ± 4 kJ/mol  (addition)